Easiest reactions found, calculated (gas phase, electronic energies; relative to the pair in contact; products in contact; ±0.6 kcal/mol)

From O=[N+]([O-])/C=C/c1cccs1.[F-]
  [O-][N+]([O-])=CC(F)c1cccs1   Ea = 9.9 kcal/mol, energy change -4.1 kcal/mol  (addition)

From C=C[N+](=O)[O-].C=C[O-]
  O=CCCC=[N+]([O-])[O-]   Ea = 2.8 kcal/mol, energy change -25.1 kcal/mol  (addition)
  C=COCC=[N+]([O-])[O-]   Ea = 4.1 kcal/mol, energy change -9.1 kcal/mol  (addition)
  C=C[N+]([O-])([O-])CC=O   Ea = 21.3 kcal/mol, energy change 11.0 kcal/mol  (addition)
  C=CN=O.O=CC[O-]   Ea = 24.9 kcal/mol, energy change -0.1 kcal/mol  (substitution at oxygen)
  C#C.C=CO.O=N[O-]   Ea = 26.6 kcal/mol, energy change 2.1 kcal/mol  (loss of acetylene)
  C=COC=C.O=N[O-]   Ea = 35.5 kcal/mol, energy change -13.1 kcal/mol  (substitution at carbon)

From NC/C=C/[N+](=O)[O-].[Cl-]
  NC/C=C\Cl.O=N[O-]   Ea = 47.0 kcal/mol, energy change 15.9 kcal/mol  (substitution at carbon)